Easiest reactions found, calculated (gas phase, no zero-point energy; relative to separate molecules; products apart, ions in contact; closed-shell steps only; from a machine-learned potential)

product, barrier, reaction energy (kcal/mol)

C=CP1CC(C)=C(Br)O1
CC1(C(=O)Br)CC=PC1	35.6 ± 0.7	-9.5 ± 0.6
C=C(C)C1(Br)CC=PO1	48.2 ± 0.6	-2.4 ± 0.6
C/C=P\C=C(\C)C(=O)Br	62.0 ± 0.6	+11.1 ± 0.6
CC1=CP2CCC1(Br)O2	62.9 ± 0.6	-16.6 ± 0.6

* * *

C=CC(=C)OC.[N-]=[N+]=NCCF
C=C(OC)C1CN(CCF)N=N1	20.1 ± 0.8	-23.9 ± 0.8
C=C(OC)C1CN=NN1CCF	20.8 ± 0.8	-24.7 ± 0.8
C=CC1(OC)CN=NN1CCF	22.5 ± 0.8	-22.1 ± 0.8
C=CC1(OC)CN(CCF)N=N1	25.5 ± 0.8	-21.2 ± 0.8

* * *

C=CC=C.CN(C)CS
C=CC(C)SCN(C)C	46.0 ± 2.1	-18.3 ± 0.6
C/C=C\CC(S)N(C)C	47.1 ± 2.1	-21.8 ± 0.6
C=CCCSCN(C)C	56.0 ± 0.6	-18.0 ± 0.6
C=CC(CS)CN(C)C	67.2 ± 2.1	-17.8 ± 0.6
C=CC(C)CN(C)CS	75.3 ± 0.6	-21.3 ± 0.6

* * *

BN/C=N/C1CC[SiH2]C1
B/N=C/NC1CC[SiH2]C1	48.9 ± 0.6	+12.4 ± 0.6
BNC1=NC(C)CC[SiH2]1	88.5 ± 0.6	+3.1 ± 0.6

* * *

C#C[C@@H](O)[C@@H]1O[C@H]1CCF
O=CC(C=C=CO)CCF	61.3 ± 0.7	-19.4 ± 0.7
C#C/C(O)=C\C(O)CCF	63.3 ± 0.7	-16.1 ± 0.7
C=C1O[C@H]1[C@@H]1O[C@H]1CCF	79.6 ± 0.7	+3.6 ± 0.7
C#C/C=C1/OC1CCF.O	81.6 ± 0.7	+15.5 ± 0.7

* * *

C/[N+](=C/c1ccc(Cl)cc1)[B-](F)(F)F
CF.FB(F)/N=C\c1ccc(Cl)cc1	86.7 ± 1.0	+48.7 ± 1.0
C=[N+](/C=C1\C=CC(Cl)=CC1)[B-](F)(F)F	99.5 ± 1.0	+34.4 ± 1.0

* * *

CC(=O)CS.O=[O+][O-]
CC(=O)C[S+]=O.[O-]O	12.2 ± 0.6	-50.6 ± 2.1
CC(=O)C(S)OOO	17.9 ± 2.1	-43.1 ± 0.6
CC(=O)C=[SH+].[O-]OO	20.9 ± 2.1	+4.5 ± 2.1

* * *

ClC12C=C1C2.O[C@@]12C=C[C@@H]1C2
O[C@]12C[C@H]1C[C@@H]2[C@H]1C2=C[C@@]21Cl	11.4 ± 0.8	-39.4 ± 0.8
O[C@@]12C[C@H]([C@H]3C4=C[C@@]43Cl)[C@@H]1C2	20.8 ± 0.8	-40.1 ± 0.8